Computed reactions and their energies (gas phase, no zero-point energy; reactants and products apart; from a machine-learned potential, ±0.04 eV)

C[C:1]1(C#CC=S)N[S:2]1>>C/[C:1](C#CC=S)=[NH+]/[S-:2]
broken C1-S2
energy change -0.27 eV

C[C:1]1(C#CC=[S:2])N[S:3]1>>C[C:1]1=C=C=C[S:2][S:3]N1
broken C1-S3; formed S2-S3
energy change -0.41 eV

C[C:2](=O)[NH:1]c1ccccc1.C[SH:3]>>C[C:2](=O)[S:3]C.c1ccc([NH2:1])cc1
broken N1-C2, S3-H4; formed N1-H4, C2-S3
energy change 0.11 eV

CC(=O)Nc1cc[cH:2][cH:1]c1.C[SH:3]>>CC(=O)NC1=C[CH:1]([S:3]C)[CH2:2]C=C1
broken S3-H4; formed C1-S3, C2-H4
energy change 0.55 eV

CC(=O)Nc1ccc[cH:2][cH:1]1.C[SH:3]>>CC(=O)NC1=CC=C[CH:2]([S:3]C)[CH2:1]1
broken S3-H4; formed C1-H4, C2-S3
energy change 0.41 eV

CC(=O)N[c:2]1cccc[cH:1]1.C[SH:3]>>CC(=O)N[C:2]1([S:3]C)C=CC=C[CH2:1]1
broken S3-H4; formed C1-H4, C2-S3
energy change 0.63 eV

CC(=O)Nc1cc[cH:2][cH:1]c1.C[SH:3]>>CC(=O)NC1=C[CH2:1][CH:2]([S:3]C)C=C1
broken S3-H4; formed C1-H4, C2-S3
energy change 0.44 eV

CC(=O)N[c:2]1cccc[cH:1]1.C[SH:3]>>CC(=O)N[C@H:2]1C=CC=C[C@@H:1]1[S:3]C
broken S3-H4; formed C1-S3, C2-H4
energy change 0.47 eV